Calculated reactions, lowest barriers found (gas phase, no zero-point energy; reactants and products apart; closed-shell steps only)

{
  "reactant": "N=C1OCSC(F)=C1O",
  "reactions_kj_mol": [
    {
      "product": "[NH2+]=C1OCSC(F)=C1[O-]",
      "barrier": 79,
      "reaction_energy": 65,
      "error": 3,
      "type": "[1,4] hydrogen shift"
    }
  ]
}

{
  "reactant": "CC(N)(O)C=C=C=N",
  "reactions_kj_mol": [
    {
      "product": "CC(=O)C=C=C=N.N",
      "barrier": 165,
      "reaction_energy": 28,
      "error": 2,
      "type": "loss of ammonia"
    },
    {
      "product": "C#CC=N.CC(N)=O",
      "barrier": 185,
      "reaction_energy": -22,
      "error": 2
    },
    {
      "product": "CC(=N)C=C=C=N.O",
      "barrier": 224,
      "reaction_energy": 38,
      "error": 2,
      "type": "loss of water"
    },
    {
      "product": "CC1(N)C=C=C(N)O1",
      "barrier": 235,
      "reaction_energy": -11,
      "error": 3
    },
    {
      "product": "CC(N)=C=C=C=N.O",
      "barrier": 261,
      "reaction_energy": 88,
      "error": 2,
      "type": "loss of water"
    },
    {
      "product": "CC(N)(O)/C=C\\C#N",
      "barrier": 295,
      "reaction_energy": -157,
      "error": 2
    },
    {
      "product": "C.N=C=C=CC(=N)O",
      "barrier": 405,
      "reaction_energy": 31,
      "error": 2,
      "type": "loss of methane"
    }
  ]
}

{
  "reactant": "C=CCC(C)(C)C(C)F",
  "reactions_kj_mol": [
    {
      "product": "C=CCC(C)(C)C=C.F",
      "barrier": 249,
      "reaction_energy": 71,
      "error": 3,
      "type": "loss of hydrogen fluoride"
    },
    {
      "product": "C=C(C)C(C)F.C=CC",
      "barrier": 252,
      "reaction_energy": 98,
      "error": 3,
      "type": "loss of propene"
    },
    {
      "product": "C=CC.CC(C)=C(C)F",
      "barrier": 264,
      "reaction_energy": 88,
      "error": 3,
      "type": "loss of propene"
    },
    {
      "product": "CC(F)C(C)(C)C1CC1",
      "barrier": 323,
      "reaction_energy": 26,
      "error": 9
    },
    {
      "product": "CC1(C)CCCCC1F",
      "barrier": 433,
      "reaction_energy": -90,
      "error": 3
    },
    {
      "product": "CC(F)C1(C)CCCC1",
      "barrier": 440,
      "reaction_energy": -66,
      "error": 3
    }
  ]
}

{
  "reactant": "C1CC2NC2=N1.FC(Cl)C1NN1",
  "reactions_kj_mol": [
    {
      "product": "N[C@H]1CCN=C1N1N[C@H]1[C@@H](F)Cl",
      "barrier": 62,
      "reaction_energy": -355,
      "error": 4
    }
  ]
}

{
  "reactant": "CC#CSCBr",
  "reactions_kj_mol": [
    {
      "product": "CC(=C=S)CBr",
      "barrier": 240,
      "reaction_energy": -66,
      "error": 2,
      "type": "[1,3] shift of a group"
    },
    {
      "product": "CC1=C(SBr)C1",
      "barrier": 249,
      "reaction_energy": 49,
      "error": 2
    },
    {
      "product": "C/C=[C-]/[S+]=C/Br",
      "barrier": 270,
      "reaction_energy": 162,
      "error": 2,
      "type": "[1,4] hydrogen shift"
    },
    {
      "product": "C#CC.S=CBr",
      "barrier": 321,
      "reaction_energy": 92,
      "error": 9
    }
  ]
}

{
  "reactant": "C=C(O)ON(C)C(=C)CCC",
  "reactions_kj_mol": [
    {
      "product": "CCC/C(CCC(=O)O)=N/C",
      "barrier": 73,
      "reaction_energy": -281,
      "error": 3,
      "type": "[3,3] sigmatropic shift"
    },
    {
      "product": "C=C(CCC)N(C)CC(=O)O",
      "barrier": 95,
      "reaction_energy": -239,
      "error": 9,
      "type": "[1,3] shift of a group"
    },
    {
      "product": "CCCC1(C)CC(=O)ON1C",
      "barrier": 202,
      "reaction_energy": -165,
      "error": 3
    }
  ]
}